Lowest calculated barriers found (gas phase, no zero-point energy; products apart; closed-shell steps only; machine-learned potential)

reactant: CC[C@@]1(C)C(C)=C[C@H]1O
product: CC/C(C)=C(C)\C=C\O
reaction energy: -8.3 ± 0.4 kcal/mol
barrier: 29.8 ± 0.4 kcal/mol

reactant: CC[C@@]1(C)C(C)=C[C@H]1O
product: CC/C(C)=C(C)/C=C\O
reaction energy: -9.4 ± 0.4 kcal/mol
barrier: 45.7 ± 0.4 kcal/mol

reactant: CC[C@@]1(C)C(C)=C[C@H]1O
product: C=C(C)C(C)(C=O)CC
reaction energy: -13.6 ± 0.4 kcal/mol
barrier: 72.3 ± 0.4 kcal/mol


reactant: Brc1cc(-c2ccncc2)n[nH]1
product: BrC1C=C(c2ccncc2)N=N1
reaction energy: 27.5 ± 0.8 kcal/mol
barrier: 57.4 ± 0.9 kcal/mol


reactant: COC(=O)c1cc(CO)[nH]n1
product: COC(=O)c1cc(CO)n[nH]1
reaction energy: -2.3 ± 0.8 kcal/mol
barrier: 52.8 ± 0.8 kcal/mol

reactant: COC(=O)c1cc(CO)[nH]n1
product: COC(=O)C1=CC(CO)N=N1
reaction energy: 29.3 ± 0.8 kcal/mol
barrier: 57.9 ± 0.8 kcal/mol

reactant: COC(=O)c1cc(CO)[nH]n1
product: C=O.COC(=O)c1cc[nH]n1
reaction energy: 20.7 ± 0.8 kcal/mol
barrier: 89.1 ± 0.8 kcal/mol

reactant: COC(=O)c1cc(CO)[nH]n1
product: COc1cc(CO)[nH]n1.[C-]#[O+]
reaction energy: 22.0 ± 0.8 kcal/mol
barrier: 101.2 ± 0.9 kcal/mol